Calculated barriers (gas phase, no zero-point energy; relative to the pair in contact; ±0.9 kcal/mol)

# C[O-].N#C/C=C\Oc1ccccc1

| product | barrier (kcal/mol) | kind |
|---|---|---|
| CO.N#C/C=[C-]\Oc1ccccc1 | 2.2 | hydrogen transfer between molecules |
| CO.N#C/C=C\Oc1[c-]cccc1 | 7.6 | hydrogen transfer between molecules |